Computed reactions, easiest found (gas phase, electronic energies; products apart; closed-shell steps only; machine-learned potential)

From CC(S)(NCO)C(S)=C=O

| product | barrier (kcal/mol) | reaction energy (kcal/mol) |
|---|---|---|
| CC1([NH2+]CO)SC([O-])=C1S | 28.3 ± 0.7 | 7.8 ± 0.7 |
| CC([S-])([NH2+]CO)C(S)=C=O | 29.9 ± 0.7 | 10.4 ± 0.7 |
| C/C(S)=C(\S)C=O.N=CO | 36.7 ± 0.7 | -3.6 ± 0.7 |
| C[C@]1(S)NCOC(=O)[C@H]1S | 43.9 ± 0.7 | -28.4 ± 0.7 |
| C[C@](S)(NCO)[C@H]1SC1=O | 44.2 ± 0.7 | -2.4 ± 0.7 |
| C[C@]1(NCO)SC(=O)[C@@H]1S | 45.5 ± 0.9 | -18.4 ± 0.7 |
| C[C@]1(S)NCOC(=O)[C@@H]1S | 47.3 ± 0.7 | -27.9 ± 0.7 |
| C=NC(C)(S)C(S)=C=O.O | 58.1 ± 0.7 | 10.1 ± 0.7 |


From COON(SC)C(F)C=N

| product | barrier (kcal/mol) | reaction energy (kcal/mol) |
|---|---|---|
| COON(SC)/C(F)=C\N | 70.3 ± 0.7 | 3.9 ± 0.7 |


From C[C@H]1[C@H](C)NO[C@H]1N

| product | barrier (kcal/mol) | reaction energy (kcal/mol) |
|---|---|---|
| C[C@H](C=N)[C@H](C)NO | 50.3 ± 0.6 | 10.1 ± 0.6 |
| C=C[C@H](C)[C@H](N)ON | 70.5 ± 0.6 | 15.8 ± 0.6 |
| C[C@@H]1[N-]OC(=[NH2+])[C@H]1C.[H][H] | 72.3 ± 0.6 | 60.8 ± 0.6 |


From N/C(Br)=C(\O)[C@H]1[C@@H]2CO[C@@H]21

| product | barrier (kcal/mol) | reaction energy (kcal/mol) |
|---|---|---|
| C=CC(C=O)/C(O)=C(/N)Br | 34.1 ± 0.7 | -35.3 ± 0.7 |
| NC(Br)/C(O)=C\C1=COC1 | 44.5 ± 2.1 | -17.5 ± 0.7 |
| C=O.N/C(Br)=C(\O)C1C=C1 | 67.7 ± 2.1 | 26.9 ± 0.7 |